Calculated relative energies of isomers, kJ/mol (gas phase, no zero-point energy; best shapes found; machine-learned potential, ±2 kJ/mol)

| isomer | energy |
|---|---|
| CC(=S)/C=N/C(C)Br | 0 |
| C[C@@H]1S/C1=N\[C@@H](C)Br | 29 |
| CC(=S)/C=N\C(C)Br | 38 |
| CC(S)=C=NC(C)Br | 58 |
| CC(S)=C=NCCBr | 70 |